Isomers by computed energy, kcal/mol (gas phase, electronic energies; best shapes found)

CC=C=CCC=N  0.0
C#CC(C)NC=C  9.1 ± 0.5
C=CN1C(=C)C1C  14.1 ± 0.5

CC(=S)C(=N)F  0.0
CC(=N)C(F)=S  2.2 ± 0.4
CC1(F)SC1=N  12.4 ± 0.4
CC1(F)N=C1S  22.2 ± 0.4
CC1(F)NC1=S  22.4 ± 0.4

C=CC(=N)N=C=O  0.0
C=C(C=N)N=C=O  1.3 ± 0.5
O=C=NC1CC=N1  17.6 ± 0.5
O=C=N[C@]12C[C@H]1N2  51.2 ± 0.5
N#COC1CC1=N  59.5 ± 0.5

C=C[C@]1(C)CN[C@@H](Br)C=C1C  0.0
C=C[C@]1(C)CNC=C(Br)[C@H]1C  6.0 ± 0.8
CC1(CN)CCCC1=C=CBr  18.4 ± 0.8
C=CC(C)(CN)C(C)=C=CBr  37.9 ± 0.8
CC(=C=CBr)[C@]1(C)CN[C@@H]1C  41.8 ± 0.8

CN(C=O)C=C=S  0.0
C=NC1C=C(S)O1  26.3 ± 0.5
CN1[C@H]2C(=S)O[C@H]21  31.9 ± 0.5

C=CC(=C=C=S)OC  0.0
COC1(C=C=S)C=C1  35.2 ± 0.6
CO[C@@]12[C@H]3[C@@H]1C(=S)[C@H]32  45.5 ± 0.6
COC1(C#CS)C=C1  49.0 ± 0.6
C#CSC1C=C1OC  51.0 ± 0.6

C=C(N)/N=C1/CC1C  0.0
CC(=N)NC1=C(C)C1  0.3 ± 0.6
CC1=C(/N=C(\C)N)C1  0.7 ± 0.6
CC1=CC/1=N\C(C)N  11.5 ± 0.6
C[C@]12CC1=N[C@@H](N)C2  12.6 ± 0.6

O=NC#CC(=S)CCl  0.0
O=NC(Cl)=C=C1CS1  0.1 ± 0.6
O=NC#CC1(Cl)CS1  4.3 ± 0.6
C=[S+]C(Cl)=C=C=N[O-]  29.1 ± 2.1

N=C(Br)C1OC=NCS1  0.0
N=C1OC=NCSC1Br  2.1 ± 0.6
C=NCOC(=S)C(=N)Br  13.9 ± 0.6
[C-]#[N+]CSC(O)C(=N)Br  15.4 ± 0.6

C=C(C=S)C(C)=O  0.0
C=CC(=S)C(C)=O  0.2 ± 0.5
CC(=O)[C@]12C[C@H]1S2  21.0 ± 0.5